Loss of acetaldehyde: 6 computed examples (gas phase, no zero-point energy; products apart; closed-shell steps only)

reaction energy in kJ/mol
C[C@@H](O)[C@@H](CCN)N=O | CC=O.NCC/C=N\O | -6 ± 3
C#CC(OC=O)OCC | C=C=COC=O.CC=O | +31 ± 2
CC(=O)SC1=C(C)CN=C1 | C=C1CN=CC1=S.CC=O | +144 ± 3
C[C@H](C(O)=C=N)[C@@H](C)O | CC=O.CCC(O)=C=N | +66 ± 3
C[C@@H](O)[C@@H]1C=CCO1 | C1=CCOC1.CC=O | +79 ± 1
CC(=O)/C=C(/C)C(C)O | C/C=C/C(C)=O.CC=O | +64 ± 2